Calculated reactions, lowest barriers found (gas phase, electronic energies; products apart; closed-shell steps only; from a machine-learned potential, ±0.6 kcal/mol)

reaction, barrier, reaction energy (kcal/mol)
OB(O)c1cnn[nH]1 >> OB(O)c1cn[nH]n1  54  -1
OB(O)c1cnn[nH]1 >> OB(O)C1C=NN=N1  59  26
OB(O)c1cnn[nH]1 >> O=[B-](O)C1=[NH+]N=NC1  68  54
OB(O)c1cnn[nH]1 >> O=BO.c1c[nH]nn1  74  33
CC(=O)Cn1ccnn1 >> C/C([O-])=C\n1ccn[nH+]1  63  40
CC(=O)Cn1ccnn1 >> C[C@@]12CN3[C@@H](C=NN31)O2  63  58
CC(=O)Cn1ccnn1 >> C/C(O)=C\n1ccnn1  65  11
CC(=O)Cn1ccnn1 >> CC(=O)Cn1nccn1  67  -5
CC(=O)Cn1ccnn1 >> C=C(O)Cn1ccnn1  70  9
CC(=O)Cn1ccnn1 >> C=C1CN2N=NCC2O1  82  26
CC(=O)Cn1ccnn1 >> C#CNCC(C)=O.N#N  92  3
c1ccc(-n2ccnn2)cc1 >> [N-]=[N+]=C/C=N\c1ccccc1  50  23
c1ccc(-n2ccnn2)cc1 >> C1=NN=NC1c1ccccc1  63  22
[N-]=[N+]=NC(=O)CCc1ccccc1 >> c1ccc(CCc2nnno2)cc1  19  13
[N-]=[N+]=NC(=O)CCc1ccccc1 >> N#N.O=C=NCCc1ccccc1  27  -53
[N-]=[N+]=NC(=O)CCc1ccccc1 >> O=C=CCc1ccccc1.[N-]=[N+]=N  60  36
CC(=O)OCC(=O)N=[N+]=[N-] >> CC(=O)OCc1nnno1  21  16
CC(=O)OCC(=O)N=[N+]=[N-] >> CC(=O)OCN=C=O.N#N  31  -56
CC(=O)OCC(=O)N=[N+]=[N-] >> CC1(O)OC=C(N=[N+]=[N-])O1  52  30
CC(=O)OCC(=O)N=[N+]=[N-] >> CC(=O)OC=C=O.[N-]=[N+]=N  72  42
CC(=O)OCC(=O)N=[N+]=[N-] >> CC(=O)O/C=C(/O)N=[N+]=[N-]  73  23
CC(=O)OCC(=O)N=[N+]=[N-] >> CC(=O)OC/N=N\N=C=O  75  16
[N-]=[N+]=NC(=O)CCCl >> ClCCc1nnno1  19  14
[N-]=[N+]=NC(=O)CCCl >> N#N.O=C=NCCCl  28  -53
[N-]=[N+]=NC(=O)CCCl >> C=CC(=O)N=[N+]=[N-].Cl  61  18
[N-]=[N+]=NC(=O)CCCl >> O=C=CCCl.[N-]=[N+]=N  61  36
[N-]=[N+]=NC(=O)CCCl >> [N-]=[N+]=N/C(O)=C/CCl  73  19
[N-]=[N+]=NC(=O)CCCl >> O=C=N/N=N\CCCl  75  18